Computed barriers and reaction energies (gas phase, no zero-point energy; products apart; closed-shell steps only)

C=N[C@@H](N)[C@:1]1(F)[CH:2]=[N:3]1 → C=N[C@@H](N)[C@@H:1](F)[C:2]#[N:3] (rearrangement): broken C1-N3, C2-H4; formed C1-H4; activation energy 52.5 ± 0.6 kcal/mol   reaction energy -34.1 ± 0.6 kcal/mol

C=[N:1][C@H:2]([C@]1(F)C=N1)[NH2:3] → C=[NH:1].FC1([CH:2]=[NH:3])C=N1 (fragmentation): broken N1-C2, N3-H4; formed N1-H4; activation energy 58.4 ± 0.6 kcal/mol   reaction energy 18.4 ± 0.6 kcal/mol

C=N[C@@H:1]([NH2:2])[C@:3]1(F)C=[N:4]1 → C=N[CH:1]=[NH:2].F[C:3]1=C[NH:4]1 (fragmentation): broken C1-C3, N2-H5; formed N4-H5; activation energy 74.2 ± 0.6 kcal/mol   reaction energy 61.6 ± 0.9 kcal/mol

* * *

BC/[CH:1]=C/[S:2][CH2:3][CH2:4]C → BC[CH2:1]C=[S:2].C[CH:4]=[CH2:3] (loss of propene): broken S2-C3, C4-H5; formed C1-H5; activation energy 47.5 ± 0.6 kcal/mol   reaction energy 22.8 ± 0.6 kcal/mol

BC/C=C/S[CH2:1][CH2:2][CH3:3] → BC/C=C/S[CH3:1].[CH2:2]=[CH2:3] (loss of ethylene): broken C1-C2, C3-H4; formed C1-H4; activation energy 88.2 ± 2.1 kcal/mol   reaction energy 26.1 ± 0.6 kcal/mol

* * *

C[C@@H]1[C@@]2(C)CC[C@:1]1([NH2:2])[S:3]2 → C[C@@H]1[C@](C)([SH:3])CC[C:1]1=[NH:2] (rearrangement): broken C1-S3, N2-H4; formed S3-H4; activation energy 28.7 ± 0.7 kcal/mol   reaction energy -6.0 ± 0.6 kcal/mol

C[C@]12CC[C@:2]([NH2:3])(S1)[C@@H:1]2C → CC1([CH2:1]C)CC[C:2](=[NH:3])S1 (rearrangement): broken C1-C2, N3-H4; formed C1-H4; activation energy 90.2 ± 0.6 kcal/mol   reaction energy -11.3 ± 0.6 kcal/mol

* * *

CC(C1=N[CH2:2][SiH](C)S1)=[S:1] → C/C(=C1\N=[CH:2][SiH](C)S1)[SH:1] ([1,5] hydrogen shift): broken C2-H3; formed S1-H3; activation energy 62.3 ± 0.6 kcal/mol   reaction energy 2.0 ± 0.6 kcal/mol

CC(=S)C1=N[CH2:1][SiH:2](C)[S:3]1 → CC(=S)C(/N=[CH:1]\[SiH2:2]C)=[S:3] (rearrangement): broken C1-H4, Si2-S3; formed Si2-H4; activation energy 73.0 ± 0.7 kcal/mol   reaction energy 43.4 ± 0.6 kcal/mol

CC(=S)C1=NC[SiH:1]([CH3:2])[S:3]1 → CC(=S)/C(=N/C[SiH:1]=[CH2:2])[SH:3] (rearrangement): broken Si1-S3, C2-H4; formed S3-H4; activation energy 78.8 ± 0.6 kcal/mol   reaction energy 63.9 ± 0.7 kcal/mol

* * *

B[CH:1](C)C(O/C=C/C)=[O:2] → B/[C:1](C)=C(/O/C=C/C)[OH:2] ([1,3] hydrogen shift): broken C1-H3; formed O2-H3; activation energy 51.7 ± 0.6 kcal/mol   reaction energy 11.9 ± 0.6 kcal/mol

BC(C)C(=[O:1])[O:2]/[CH:3]=[CH:4]/C → BC(C)C([OH:1])=[O:2].C[C:4]#[CH:3] (fragmentation): broken O2-C3, C4-H5; formed O1-H5; activation energy 62.2 ± 0.6 kcal/mol   reaction energy 25.9 ± 0.6 kcal/mol

* * *

CCN[O:1][CH:2](N1CC1)[NH2:3] → C1CN1[CH:2]=[NH:3].CCN[OH:1] (fragmentation): broken O1-C2, N3-H4; formed O1-H4; activation energy 48.4 ± 0.6 kcal/mol   reaction energy 15.1 ± 0.6 kcal/mol

CCNO[CH:1]([NH2:2])[N:3]1C[CH2:4]1 → CCNO/[CH:1]=[N:3]/C[CH2:4][NH2:2] (rearrangement): broken C1-N2, N3-C4; formed N2-C4; activation energy 63.5 ± 0.7 kcal/mol   reaction energy -16.0 ± 0.6 kcal/mol

C[CH2:1][NH:2][O:3][CH:4](N1CC1)[NH2:5] → C1CN1[CH:4]=[O:3].C[CH:1]=[NH:2].[NH3:5] (fragmentation): broken C1-H6, N2-O3, N2-H7, C4-N5; formed N2-H6, N5-H7; activation energy 67.0 ± 0.6 kcal/mol   reaction energy -17.7 ± 0.6 kcal/mol

NC(N1CC1)[O:4][NH:3][CH2:2][CH3:1] → NC(N1CC1)[O:4][CH2:2][NH:3][CH3:1] (rearrangement): broken C1-C2, N3-O4; formed C1-N3, C2-O4; activation energy 84.0 ± 0.6 kcal/mol   reaction energy -25.7 ± 0.6 kcal/mol